Calculated reaction path (gas phase, no zero-point energy; ±0.5 kcal/mol)

O=C[C@@H]1P[C@@H]1CO → OC[C@@H]1[C@@H]2[C@H](O)P21

Start (Å)
O 1.735 0.728 -1.189
C 1.199 -0.289 -1.564
C -0.035 -0.879 -0.999
P -1.607 0.148 -1.094
C -0.607 -0.488 0.331
C 0.096 0.439 1.294
O -0.778 0.821 2.343
H 1.625 -0.863 -2.406
H -0.199 -1.904 -1.306
H -0.900 1.371 -1.168
H -1.102 -1.309 0.838
H 0.916 -0.091 1.775
H 0.511 1.299 0.775
H -1.471 1.367 1.966

Saddle point (Å), 38.0 kcal/mol above the start
O 1.073 1.128 -1.505
C 0.982 -0.155 -1.553
C -0.070 -0.900 -1.011
P -1.652 0.270 -1.035
C -0.752 -0.520 0.321
C 0.046 0.239 1.358
O -0.816 0.891 2.270
H 1.791 -0.637 -2.095
H -0.101 -1.941 -1.296
H 0.110 1.401 -1.195
H -1.212 -1.411 0.740
H 0.642 -0.450 1.958
H 0.724 0.955 0.886
H -1.379 1.476 1.754

Product (Å), 13.5 kcal/mol from the start
O 1.291 1.088 -1.090
C 0.410 0.143 -1.636
C 0.118 -1.079 -0.877
P -1.405 -0.043 -1.173
C -0.564 -0.706 0.383
C 0.017 0.172 1.469
O -1.014 0.715 2.279
H 0.573 -0.015 -2.699
H 0.275 -2.086 -1.229
H 1.136 1.922 -1.541
H -1.151 -1.518 0.812
H 0.617 -0.443 2.139
H 0.650 0.947 1.051
H -1.570 1.253 1.711

Changing bonds at start, saddle and product (Å; atoms numbered as listed): P4–H10 1.41, 2.10, 3.23; O1–H10 2.71, 1.05, 0.96; C2–P4 2.88, 2.72, 1.88